Lowest calculated barriers found (gas phase, electronic energies; products apart; closed-shell steps only; machine-learned potential)

Start: C[C@@H](N)/C(=C\N)[C@@H](N)O

| product | reaction energy (kcal/mol) | barrier (kcal/mol) |
|---|---|---|
| CC(N)/C(C=O)=C\N.N | -0.4 ± 0.6 | 42.0 ± 0.6 |
| CC(N)/C(C=N)=C\N.O | 10.5 ± 0.6 | 45.8 ± 0.7 |
| C/C(N)=C(\C=N)C(N)O.[H][H] | 26.1 ± 0.6 | 73.1 ± 0.7 |

---

Start: CC(N)/C=N\C#CN

| product | reaction energy (kcal/mol) | barrier (kcal/mol) |
|---|---|---|
| C[C@@H]1C=N[C@H]([C]N)N1 | -3.9 ± 0.6 | 50.9 ± 0.6 |
| C[C@@H]1C=N[C][C@@H](N)N1 | 13.2 ± 0.6 | 70.8 ± 0.6 |

---

Start: O=C1NC2=C(F)[C@@H]1SC[C@H]2O

| product | reaction energy (kcal/mol) | barrier (kcal/mol) |
|---|---|---|
| C=S.O=C1C=C(F)/C(=C/O)N1 | -1.5 ± 0.8 | 19.1 ± 0.8 |
| O=C1N[C][C@]2(F)[C@H](O)CS[C@H]12 | -2.0 ± 0.8 | 35.1 ± 0.8 |
| [O-]C1=CC(F)=C(C(O)C=S)[NH2+]1 | 11.5 ± 0.8 | 55.8 ± 0.8 |
| OC1=NC2=C(F)[C@@H]1SC[C@H]2O | 12.0 ± 0.8 | 56.2 ± 0.8 |
| O.O=C1NC2=C(F)C1SC=C2 | 19.1 ± 0.8 | 77.5 ± 0.8 |

---

Start: O[C@@]12C[C@@H](O[C@H](F)S1)O2

| product | reaction energy (kcal/mol) | barrier (kcal/mol) |
|---|---|---|
| O=CCC(O)=S.O=CF | -11.9 ± 0.7 | 33.6 ± 0.6 |
| C[C@@H]1OC(=O)S[C@@H](F)O1 | -29.6 ± 0.7 | 73.6 ± 0.6 |

---

Start: C=CC(C)(S)C(=C)C=N

| product | reaction energy (kcal/mol) | barrier (kcal/mol) |
|---|---|---|
| C=C=CN.C=CC(C)=S | 34.0 ± 0.6 | 42.9 ± 0.6 |
| C#CC=N.C/C=C(\C)S | 36.9 ± 0.6 | 69.6 ± 0.6 |
| C=CC1(C)SNCC1=C | -1.3 ± 0.6 | 77.3 ± 0.6 |

---

Start: OC(Cl)C([SiH3])=S

| product | reaction energy (kcal/mol) | barrier (kcal/mol) |
|---|---|---|
| O[C@@H]1S[C@]1([SiH3])Cl | 1.3 ± 0.4 | 32.5 ± 0.4 |

---

Start: NN1CCC1F

| product | reaction energy (kcal/mol) | barrier (kcal/mol) |
|---|---|---|
| CCC(F)N=N | -8.9 ± 0.4 | 50.3 ± 2.1 |
| F[C@@H]1[C@@H]2CN12.N | 18.0 ± 0.4 | 89.3 ± 0.4 |

---

Start: CCCC/C=N/OPC

| product | reaction energy (kcal/mol) | barrier (kcal/mol) |
|---|---|---|
| CCCCC=N.CP=O | -17.6 ± 0.6 | 25.3 ± 2.1 |
| C=P.CCCCCN=O | 51.6 ± 0.6 | 66.3 ± 0.6 |
| C=P.CCCC/C=N/O | 35.5 ± 0.6 | 66.5 ± 0.6 |